Computed reactions and barriers (gas phase, electronic energies; products apart, ions in contact; closed-shell steps only)

CC[C:1]1(Br)[C:2](=O)[CH2:3]C=N[C:4]1=O>>CC[C:1](Br)=[C:2]=O.O=[C:4]=NC=[CH2:3]
broken C1–C4, C2–C3
barrier 253 ± 3 kJ/mol   ΔE = 154 ± 3 kJ/mol

CCC1(Br)C(=O)N=C[CH2:2]C1=[O:1]>>CCC1(Br)C(=O)N=C[CH:2]=C1[OH:1]
broken C2–H3; formed O1–H3
barrier 264 ± 3 kJ/mol   ΔE = 10 ± 3 kJ/mol

CCC1(Br)C(=O)[CH2:1]C=NC1=[O:2]>>CCC1(Br)C(=O)[CH:1]=CN=C1[OH:2]
broken C1–H3; formed O2–H3
barrier 279 ± 3 kJ/mol   ΔE = -18 ± 3 kJ/mol

C[CH2:1][C:2]1([Br:3])C(=O)CC=NC1=O>>C/[CH:1]=[C:2]1\C(=O)CC=NC1=O.[BrH:3]
broken C1–H4, C2–Br3; formed Br3–H4
barrier 292 ± 9 kJ/mol   ΔE = 61 ± 3 kJ/mol

C=N[C@@H](CC)[C@@:1]1([S:2]C)[CH2:3][O:4]1>>C=NC(CC)[C:1]([CH2:3][S:2]C)=[O:4]
broken C1–S2, C3–O4; formed S2–C3
barrier 205 ± 3 kJ/mol   ΔE = -98 ± 3 kJ/mol

C=N[C@@H:1](CC)[C@@:2]1(SC)C[O:3]1>>C=N/[C:1](CC)=[C:2](\C[OH:3])SC
broken C1–H4, C2–O3; formed O3–H4
barrier 233 ± 3 kJ/mol   ΔE = -48 ± 3 kJ/mol

CS[C@]1([C@@H:2](N=[CH2:1])[CH2:3][CH3:4])CO1>>CSC1(/[CH:2]=N/[CH3:1])CO1.[CH2:3]=[CH2:4]
broken C2–C3, C4–H5; formed C1–H5
barrier 240 ± 3 kJ/mol   ΔE = 113 ± 3 kJ/mol

C=N[C@@H](CC)[C@@]1(SC)[CH2:1][O:2]1>>C=N[C@@H](CC)[C@@]1(SC)[CH-:1][OH+:2]1
broken C1–H3; formed O2–H3
barrier 321 ± 3 kJ/mol   ΔE = 261 ± 3 kJ/mol

CC[C@H:2](N=[CH2:1])[C@@:3]1(SC)[CH2:4][O:5]1>>CC/[CH:2]=N/[CH3:1].C[S+]=[C:3]=[CH:4][O-:5]
broken C2–C3, C3–O5, C4–H6; formed C1–H6
barrier 367 ± 3 kJ/mol   ΔE = 208 ± 3 kJ/mol

CC[C@H](C)[C@H:1]([NH2:2])[NH:3]O>>CCC(C)/[CH:1]=[N:3]/O.[NH3:2]
broken C1–N2, N3–H4; formed N2–H4
barrier 233 ± 2 kJ/mol   ΔE = 17 ± 2 kJ/mol

CC[C@@H](C)[C@@H:1]([NH2:2])[NH:3]O>>CCC(C)[CH:1]=[NH:2].O[NH2:3]
broken C1–N3, N2–H4; formed N3–H4
barrier 247 ± 2 kJ/mol   ΔE = 80 ± 2 kJ/mol

CC[C@H](C)[C@H:1](N)[NH:2][OH:3]>>CCC(C)[C:1](N)=[NH:2].[OH2:3]
broken C1–H4, N2–O3; formed O3–H4
barrier 259 ± 2 kJ/mol   ΔE = -153 ± 2 kJ/mol

CC[C@H:1](C)[C@@H:2](NO)[NH2:3]>>CC/[C:1](C)=[CH:2]/NO.[NH3:3]
broken C1–H4, C2–N3; formed N3–H4
barrier 318 ± 2 kJ/mol   ΔE = 72 ± 2 kJ/mol

CC[C@H:1](C)[C@H:2](N)[NH:3]O>>CC[CH2:1]C.N/[CH:2]=[N:3]\O
broken C1–C2, N3–H4; formed C1–H4
barrier 395 ± 2 kJ/mol   ΔE = 17 ± 2 kJ/mol

CC[C@:1]([C@@H](P)CO)([NH2:2])[NH:3]C>>CC/[C:1](C(P)CO)=[N:3]\C.[NH3:2]
broken C1–N2, N3–H4; formed N2–H4
barrier 248 ± 3 kJ/mol   ΔE = 44 ± 3 kJ/mol

CC[C@@:1](N)([NH:2]C)[C@H:3](P)CO>>CC/[C:1](N)=[N:2]/C.OC[CH2:3]P
broken C1–C3, N2–H4; formed C3–H4
barrier 254 ± 3 kJ/mol   ΔE = 26 ± 3 kJ/mol

C[C@@H]1[C@@H:1](O)[C@@H:2]1N=[O:3]>>C[C@@H]1[C@@H:1](O)[O:3]N=[CH:2]1
broken C1–C2; formed C1–O3
barrier 100 ± 9 kJ/mol   ΔE = -167 ± 2 kJ/mol

C[C@@H]1[C@@H:1](O)[C@@H:2]1[N:3]=O>>C[C@@H]1[C@@H:1](O)[N+:3]([O-])=[CH:2]1
broken C1–C2; formed C1–N3
barrier 126 ± 2 kJ/mol   ΔE = -49 ± 2 kJ/mol

C[C@@H]1[C@@H:1]([OH:2])[C@@H:3]1N=[O:4]>>CC([CH:1]=[O:2])/[CH:3]=N/[OH:4]
broken C1–C3, O2–H5; formed O4–H5
barrier 148 ± 2 kJ/mol   ΔE = -125 ± 2 kJ/mol

O[C@@H]1[C@@H:2]([CH3:1])[C@H:3]1N=[O:4]>>OC([CH:2]=[CH2:1])/[CH:3]=N/[OH:4]
broken C1–H5, C2–C3; formed O4–H5
barrier 185 ± 2 kJ/mol   ΔE = -79 ± 2 kJ/mol

C[C@@H:1]1[C@H](N=O)[C@H:2]1[OH:3]>>C[CH2:1]C(N=O)[CH:2]=[O:3]
broken C1–C2, O3–H4; formed C1–H4
barrier 314 ± 2 kJ/mol   ΔE = -56 ± 2 kJ/mol

CC1CCC(Cl)=[C:1]=C([SH:2])C1>>CC1CCC(Cl)=[CH:1]C(=[S:2])C1
broken S2–H3; formed C1–H3
barrier 123 ± 3 kJ/mol   ΔE = -125 ± 3 kJ/mol

CC1CC([SH:3])=C=[C:2](Cl)[CH2:1]C1>>CC(CC(C#[C:2]Cl)=[S:3])C[CH3:1]
broken C1–C2, S3–H4; formed C1–H4
barrier 344 ± 3 kJ/mol   ΔE = 52 ± 3 kJ/mol

C[CH:1]1CC[C:2](Cl)=[C:3]=C(S)C1>>C[C@@:1]12CC[C@:2]1(Cl)[CH:3]=C(S)C2
broken C1–H4; formed C1–C2, C3–H4
barrier 406 ± 3 kJ/mol   ΔE = -112 ± 3 kJ/mol

C[C@:1]1([OH:2])[C@@H](CCBr)NC[O:3]1>>C[C:1](C(CCBr)NC[OH:3])=[O:2]
broken C1–O3, O2–H4; formed O3–H4
barrier 179 ± 3 kJ/mol   ΔE = 25 ± 3 kJ/mol

C[C@]1(O)[C@@H](CCBr)[NH:3][CH2:2][O:1]1>>CC(O)(C(CCBr)[N:3]=[CH2:2])[OH:1]
broken O1–C2, N3–H4; formed O1–H4
barrier 224 ± 3 kJ/mol   ΔE = 45 ± 3 kJ/mol

C[C@@]1(O)OC[NH:1][C@@H]1[CH2:2][CH2:3][Br:4]>>C[C@@]1(O)OC[NH2+:1][C@@H]1[CH:2]=[CH2:3].[Br-:4]
broken C2–H5, C3–Br4; formed N1–H5
barrier 253 ± 3 kJ/mol   ΔE = 40 ± 3 kJ/mol

O[C@@:2]1([CH3:1])[C@@H](CCBr)NC[O:3]1>>O[C:2](C(CCBr)NC[OH:3])=[CH2:1]
broken C1–H4, C2–O3; formed O3–H4
barrier 293 ± 3 kJ/mol   ΔE = 73 ± 3 kJ/mol

N=[C:1]1[NH:2][CH:3](P)[O:4]1>>N=[C:1]=[O:4].P[CH:3]=[NH:2]
broken C1–N2, C3–O4
barrier 130 ± 2 kJ/mol   ΔE = -28 ± 2 kJ/mol

N=[C:1]1[NH:2][CH:3](P)[O:4]1>>N=[C:1]=[NH:2].P[CH:3]=[O:4]
broken C1–O4, N2–C3
barrier 174 ± 2 kJ/mol   ΔE = 36 ± 2 kJ/mol

N=C1O[CH:2]([PH2:3])[NH:1]1>>N=C(O[CH:2]=[PH:3])[NH2:1]
broken N1–C2, P3–H4; formed N1–H4
barrier 213 ± 2 kJ/mol   ΔE = -36 ± 2 kJ/mol

N=C1N[CH:1]([PH2:2])[O:3]1>>N=C(N[CH:1]=[PH:2])[OH:3]
broken C1–O3, P2–H4; formed O3–H4
barrier 231 ± 2 kJ/mol   ΔE = -80 ± 2 kJ/mol

C[CH2:1][C:2]1(CN)OCC[O:3]1>>C/[CH:1]=[C:2](/CN)OCC[OH:3]
broken C1–H4, C2–O3; formed O3–H4
barrier 278 ± 3 kJ/mol   ΔE = 77 ± 3 kJ/mol

CC[C:1]1([CH2:2]N)OCC[O:3]1>>CC/[C:1](OCC[OH:3])=[CH:2]/N
broken C1–O3, C2–H4; formed O3–H4
barrier 279 ± 3 kJ/mol   ΔE = 62 ± 3 kJ/mol

CC[C:1]1(CN)OC[CH2:2][O:3]1>>CC[CH:1](CN)OC[CH:2]=[O:3]
broken C1–O3, C2–H4; formed C1–H4
barrier 340 ± 3 kJ/mol   ΔE = 46 ± 3 kJ/mol

CC[C:1]1(CN)[O:2][CH2:3][CH2:4][O:5]1>>CC[C:1](CN)=[O:5].[O:2]=[CH:3][CH3:4]
broken C1–O2, C3–H6, C4–O5; formed C4–H6
barrier 345 ± 3 kJ/mol   ΔE = 23 ± 3 kJ/mol

NC[C:2]1(C[CH3:1])OCC[O:3]1>>NC[C:2]1(OCC[OH:3])C[CH2:1]1
broken C1–H4, C2–O3; formed C1–C2, O3–H4
barrier 363 ± 3 kJ/mol   ΔE = 93 ± 3 kJ/mol

C[CH2:1][C:2]1([CH2:3][NH2:4])OCCO1>>C[CH2:1][CH2:3][C:2]1([NH2:4])OCCO1
broken C1–C2, C3–N4; formed C1–C3, C2–N4
barrier 466 ± 3 kJ/mol   ΔE = -26 ± 3 kJ/mol

C[Si@H:1]1C[C@H:2]1[C:3](=O)[O:4]C#CCl>>C[SiH:1](C[CH:2]=[C:3]=O)[O:4]C#CCl
broken Si1–C2, C3–O4; formed Si1–O4
barrier 103 ± 3 kJ/mol   ΔE = -108 ± 3 kJ/mol

C[Si@H]1[CH2:1][C@H:2]1[C:3](=O)[O:4]C#[C:5]Cl>>C[SiH]([CH2:1][C:5](Cl)=C=[O:4])[CH:2]=[C:3]=O
broken C1–C2, C3–O4; formed C1–C5
barrier 266 ± 3 kJ/mol   ΔE = -188 ± 3 kJ/mol

C[Si@H]1C[C@H:1]1C(OC#CCl)=[O:2]>>C[SiH]1C/[C:1]1=C(\OC#CCl)[OH:2]
broken C1–H3; formed O2–H3
barrier 309 ± 3 kJ/mol   ΔE = 141 ± 3 kJ/mol

CN(C)/C(=[CH:1]\C)[CH2:2][O:3][NH2:4]>>CN(C)C([CH2:1]C)=[CH2:2].[O:3]=[NH:4]
broken C2–O3, N4–H5; formed C1–H5
barrier 189 ± 3 kJ/mol   ΔE = 84 ± 3 kJ/mol

C#C[C:1]1(Cl)C(C)=C[CH2:2]1>>C#C/[C:1](Cl)=C(/C)C=[CH2:2]
broken C1–C2
barrier 143 ± 2 kJ/mol   ΔE = -42 ± 2 kJ/mol

C#C[C:1]1([Cl:2])C(C)=C[CH2:3]1>>C#C[C:1]1=C(C)C=[CH:3]1.[ClH:2]
broken C1–Cl2, C3–H4; formed Cl2–H4
barrier 254 ± 2 kJ/mol   ΔE = 204 ± 2 kJ/mol